Calculated reactions (gas phase, no zero-point energy; products apart, ions in contact; closed-shell steps only)

C=NC(/C=C/C)/C(=N/[CH2:2][Br:3])[CH3:1]>>C=NC(/C=C/C)C(N=[CH2:2])=[CH2:1].[BrH:3]
broken C1–H4, C2–Br3; formed Br3–H4
activation energy 177 ± 3 kJ/mol   ΔE = 100 ± 3 kJ/mol

C/C(=N\CBr)[CH:2](N=[CH2:1])/[CH:3]=[CH:4]/C>>C/C(=N\CBr)[C:2]1=N[CH2:1][CH:4](C)[CH2:3]1
broken C2–H5; formed C1–C4, C3–H5
activation energy 251 ± 3 kJ/mol   ΔE = -118 ± 3 kJ/mol

C/C(=N\CBr)[CH:2](N=[CH2:1])/[CH:3]=[CH:4]/C>>CC(=N\CBr)/[CH:2]=N/[CH3:1].C[C:4]#[CH:3]
broken C2–C3, C4–H5; formed C1–H5
activation energy 276 ± 3 kJ/mol   ΔE = 128 ± 3 kJ/mol

C/C=C/[CH:2](N=[CH2:1])/[C:3](=N/CBr)[CH3:4]>>BrCN=[C:3]=[CH2:4].C/C=C/[CH:2]=N/[CH3:1]
broken C2–C3, C4–H5; formed C1–H5
activation energy 295 ± 3 kJ/mol   ΔE = 119 ± 3 kJ/mol

C=N[CH:1](/C=[CH:2]/C)/C(C)=N/CBr>>C=N[C:1](=C/[CH2:2]C)/C(C)=N/CBr
broken C1–H3; formed C2–H3
activation energy 328 ± 3 kJ/mol   ΔE = -10 ± 3 kJ/mol


CO/N=C(\Cl)C[N:1](C)[CH2:2][OH:3]>>CO/N=C(\Cl)C[NH:1]C.[CH2:2]=[O:3]
broken N1–C2, O3–H4; formed N1–H4
activation energy 174 ± 3 kJ/mol   ΔE = 87 ± 3 kJ/mol

CO/N=[C:1](/CN(C)C[OH:3])[Cl:2]>>CO/N=[C:1]1/CN(C)C[O:3]1.[ClH:2]
broken C1–Cl2, O3–H4; formed C1–O3, Cl2–H4
activation energy 195 ± 3 kJ/mol   ΔE = 21 ± 3 kJ/mol

CO/[N:1]=[C:2](\Cl)CN(C)C[OH:3]>>CO[NH:1][C:2]1(Cl)CN(C)C[O:3]1
broken O3–H4; formed N1–H4, C2–O3
activation energy 235 ± 3 kJ/mol   ΔE = 4 ± 3 kJ/mol

CN(CO)[CH2:4]/[C:3](Cl)=[N:2]/[O:1]C>>C[N+](CO)=[CH2:4].C[O-:1].Cl[C:3]#[N:2]
broken O1–N2, C3–C4
activation energy 335 ± 9 kJ/mol   ΔE = 316 ± 9 kJ/mol


CO[CH2:1][CH2:2]N[SH:3]>>CO[CH3:1].[NH+](=[CH2:2])[S-:3]
broken C1–C2, S3–H4; formed C1–H4
activation energy 283 ± 2 kJ/mol   ΔE = 105 ± 2 kJ/mol

C[O:1][CH2:2][CH2:3]NS>>C[OH:1].SN[CH:3]=[CH2:2]
broken O1–C2, C3–H4; formed O1–H4
activation energy 302 ± 2 kJ/mol   ΔE = 48 ± 2 kJ/mol

C(C[O:2][CH3:1])N[SH:3]>>C(C[OH:2])N[S:3][CH3:1]
broken C1–O2, S3–H4; formed C1–S3, O2–H4
activation energy 313 ± 9 kJ/mol   ΔE = -55 ± 2 kJ/mol

CO[CH2:1][CH2:2]NS>>CO/[CH:1]=[CH:2]\NS.[H:3][H:4]
broken C1–H3, C2–H4; formed H3–H4
activation energy 417 ± 2 kJ/mol   ΔE = 126 ± 2 kJ/mol


C/[CH:1]=C(\Br)[O:2][C:3](C)(C)[CH3:4]>>C[C:3](C)=[CH2:4].C[CH2:1]C(Br)=[O:2]
broken O2–C3, C4–H5; formed C1–H5
activation energy 143 ± 3 kJ/mol   ΔE = -14 ± 3 kJ/mol

C/C=C(\Br)[O:1][C:2](C)(C)[CH3:3]>>C/C=C(\Br)[OH:1].C[C:2](C)=[CH2:3]
broken O1–C2, C3–H4; formed O1–H4
activation energy 225 ± 3 kJ/mol   ΔE = 70 ± 3 kJ/mol

C/[CH:1]=C(\Br)[O:2][C:3](C)(C)C>>C[CH:1](C(Br)=[O:2])[C:3](C)(C)C
broken O2–C3; formed C1–C3
activation energy 230 ± 9 kJ/mol   ΔE = -104 ± 3 kJ/mol

CC(C)(C)O/[C:2](=[CH:1]/C)[Br:3]>>CC(C)(C)O/[CH:2]=[C:1](/C)[Br:3]
broken C1–H4, C2–Br3; formed C1–Br3, C2–H4
activation energy 329 ± 3 kJ/mol   ΔE = -6 ± 3 kJ/mol

CC(C)(O/[C:2](Br)=[CH:1]/C)[CH3:3]>>CC1(C)O[C:2](Br)([CH2:1]C)[CH2:3]1
broken C3–H4; formed C1–H4, C2–C3
activation energy 396 ± 3 kJ/mol   ΔE = -35 ± 3 kJ/mol


C/C(=[CH:1]\C)[CH2:2][P:3](C)N>>CC([CH:1](C)[P:3](C)N)=[CH2:2]
broken C2–P3; formed C1–P3
activation energy 225 ± 2 kJ/mol   ΔE = 6 ± 2 kJ/mol

C/C=C(\C)[CH2:1][P:2](C)[NH2:3]>>C/C=C(C)/[CH:1]=[P:2]/C.[NH3:3]
broken C1–H4, P2–N3; formed N3–H4
activation energy 256 ± 2 kJ/mol   ΔE = 107 ± 2 kJ/mol

CP(C/[C:2](C)=[CH:1]/C)[NH2:3]>>CP1C[C@@H:2](C)[C@H:1](C)[NH:3]1
broken N3–H4; formed C1–N3, C2–H4
activation energy 317 ± 2 kJ/mol   ΔE = -48 ± 2 kJ/mol

C/C=C(\C)[CH2:1][P:2](C)[NH2:3]>>CC=C(C)[CH3:1].C[P:2]=[NH:3]
broken C1–P2, N3–H4; formed C1–H4
activation energy 353 ± 2 kJ/mol   ΔE = 128 ± 2 kJ/mol


CC[C:1](Cl)([CH2:2]NN)[N:3]=C=[CH:4]N>>CC/[C:1](Cl)=[CH:2]/NN.N[CH2:4]C#[N:3]
broken C1–N3, C2–H5; formed C4–H5
activation energy 169 ± 3 kJ/mol   ΔE = -42 ± 3 kJ/mol

CCC(Cl)(N=C=CN)[CH2:1][NH:2][NH2:3]>>CCC(Cl)(N=C=CN)[CH:1]=[NH:2].[NH3:3]
broken C1–H4, N2–N3; formed N3–H4
activation energy 265 ± 3 kJ/mol   ΔE = -42 ± 3 kJ/mol